Easiest reactions found, calculated (gas phase, no zero-point energy; products apart; from a machine-learned potential)

COCC1=NNS1
- COCC(=S)N=N: activation energy 23.6 ± 2.1 kcal/mol, reaction energy -0.7 ± 0.5 kcal/mol  (ring opening)
- COC[C-]1[NH+]2N=S12: activation energy 50.3 ± 0.5 kcal/mol, reaction energy 12.3 ± 0.5 kcal/mol
- C=C1NNS1.C=O: activation energy 62.9 ± 0.5 kcal/mol, reaction energy 24.5 ± 0.5 kcal/mol  (loss of formaldehyde)
- CO/C=C(/[NH-])[S+]=N: activation energy 71.9 ± 0.5 kcal/mol, reaction energy 16.8 ± 2.1 kcal/mol